C=CO with 6 partners: lowest calculated barriers found (gas phase, electronic energies; relative to separate molecules; closed-shell steps only; machine-learned potential, ±0.5 kcal/mol)

| partner | products | barrier (kcal/mol) | reaction energy (kcal/mol) |
|---|---|---|---|
| methylborane | CBCCO | -5 | -30 |
| diazomethane | OC1CCN=N1 | 18 | -36 |
| imidazole | O=CCC1NC=CN1 | 23 | 3 |
| furan | O[C@H]1C[C@@H]2C=C[C@H]1O2 | 28 | -11 |
| dimethylamine | CC(O)N(C)C | 43 | -24 |
| hydroxylamine | CC(O)ON | 45 | -25 |